Calculated reactions, lowest barriers found (electronic energies, gas phase; reactants and products apart; closed-shell steps only; from a machine-learned potential)

reactant: N[C@@H]1C(=O)C[C@H]2CC1=NO2
product: N/C=C1/CC(C=C=O)ON1
barrier: 222 ± 3 kJ/mol
reaction energy: 8 ± 3 kJ/mol

reactant: N[C@@H]1C(=O)C[C@H]2CC1=NO2
product: N[C@@H]1C(=O)C[C@H](O)[C@@H]2N=C12
barrier: 301 ± 3 kJ/mol
reaction energy: -67 ± 3 kJ/mol

reactant: N[C@@H]1C(=O)C[C@H]2CC1=NO2
product: NC1=C(O)CC2CC1=NO2
barrier: 331 ± 3 kJ/mol
reaction energy: 59 ± 3 kJ/mol


reactant: C[C@@]1([C@@H](F)CCl)C=CCCC1
product: C=C.C=C/C=C(\C)C(F)CCl
barrier: 307 ± 3 kJ/mol
reaction energy: 184 ± 3 kJ/mol

reactant: C[C@@]1([C@@H](F)CCl)C=CCCC1
product: CC1=CC=CCC1.FCCCl
barrier: 319 ± 3 kJ/mol
reaction energy: 91 ± 3 kJ/mol

reactant: C[C@@]1([C@@H](F)CCl)C=CCCC1
product: C=CC[C@](C)(C=C)[C@@H](F)CCl
barrier: 401 ± 3 kJ/mol
reaction energy: 97 ± 3 kJ/mol

reactant: C[C@@]1([C@@H](F)CCl)C=CCCC1
product: C[C@]12CCCC[C@H]1[C@H](Cl)[C@@H]2F
barrier: 413 ± 3 kJ/mol
reaction energy: 11 ± 3 kJ/mol


reactant: CC1=C(OC(F)Br)OOS1
product: CC(=S=O)C(=O)OC(F)Br
barrier: 8 ± 3 kJ/mol
reaction energy: -340 ± 3 kJ/mol


reactant: CC1=CSC1(O)OC=C=O
product: CC1=CSC(=O)COC1=O
barrier: 72 ± 3 kJ/mol
reaction energy: -226 ± 3 kJ/mol

reactant: CC1=CSC1(O)OC=C=O
product: C/C(C=S)=C(/O)OC=C=O
barrier: 77 ± 3 kJ/mol
reaction energy: -72 ± 3 kJ/mol

reactant: CC1=CSC1(O)OC=C=O
product: CC1=C(O)SC1C(=O)C=O
barrier: 121 ± 3 kJ/mol
reaction energy: -101 ± 3 kJ/mol

reactant: CC1=CSC1(O)OC=C=O
product: C=O.CC1=CSC1=O.[C-]#[O+]
barrier: 146 ± 3 kJ/mol
reaction energy: -41 ± 3 kJ/mol

reactant: CC1=CSC1(O)OC=C=O
product: CC(C=S)C(=O)OC=C=O
barrier: 174 ± 3 kJ/mol
reaction energy: -100 ± 3 kJ/mol

reactant: CC1=CSC1(O)OC=C=O
product: CC1=CSC1=O.O=CC=O
barrier: 175 ± 4 kJ/mol
reaction energy: -43 ± 3 kJ/mol


reactant: C=C/N=C(\F)Cl.CBC#CF
product: C[BH-]=C=C(F)CC=[N+]=C(F)Cl
barrier: 74 ± 3 kJ/mol
reaction energy: 43 ± 9 kJ/mol

reactant: C=C/N=C(\F)Cl.CBC#CF
product: C=C/N=C\F.CB(Cl)C#CF
barrier: 143 ± 3 kJ/mol
reaction energy: -161 ± 3 kJ/mol

reactant: C=C/N=C(\F)Cl.CBC#CF
product: C=C/N=C(/Cl)C(BC)=C(F)F
barrier: 211 ± 3 kJ/mol
reaction energy: -215 ± 3 kJ/mol

reactant: C=C/N=C(\F)Cl.CBC#CF
product: C/C=N/C(F)(Cl)B(C)C#CF
barrier: 227 ± 3 kJ/mol
reaction energy: -138 ± 3 kJ/mol


reactant: C/C=C1/NCCC1(C)O
product: CC[C@@]12NCC[C@]1(C)O2
barrier: 194 ± 3 kJ/mol
reaction energy: 18 ± 3 kJ/mol

reactant: C/C=C1/NCCC1(C)O
product: CCC1=NCCC1(C)O
barrier: 275 ± 3 kJ/mol
reaction energy: -33 ± 3 kJ/mol

reactant: C/C=C1/NCCC1(C)O
product: C/C=C1/NCC=C1C.O
barrier: 288 ± 3 kJ/mol
reaction energy: 45 ± 3 kJ/mol

reactant: C/C=C1/NCCC1(C)O
product: C=CC1=C(C)CCN1.O
barrier: 308 ± 3 kJ/mol
reaction energy: 47 ± 3 kJ/mol

reactant: C/C=C1/NCCC1(C)O
product: C/C=C(/NCC)C(C)=O
barrier: 354 ± 3 kJ/mol
reaction energy: 11 ± 3 kJ/mol

reactant: C/C=C1/NCCC1(C)O
product: C.C/C=C1/NCCC1=O
barrier: 377 ± 3 kJ/mol
reaction energy: 30 ± 3 kJ/mol